Isomers by computed energy, kJ/mol (gas phase, electronic energies; best shapes found; from a machine-learned potential, ±2 kJ/mol)

NCC(Cl)/C=N/N  0
NN[C@@H]1NC[C@@H]1Cl  73
NN[C@@H](Cl)[C@H]1CN1  78

CC/C(CO)=N/O  0
CC/C(CO)=[NH+]/[O-]  34
C/C=C(\CO)NO  59
CCC(CO)N=O  71